Easiest reactions found, calculated (gas phase, electronic energies; products apart; closed-shell steps only; machine-learned potential, ±3 kJ/mol)

reaction, barrier, reaction energy (kJ/mol)
C=C=NCC(C)(C)C(C)O>>C=C(C)C(C)O.C=CN=C  257  88
C=C=NCC(C)(C)C(C)O>>C=C=NCC(C)(C)C=C.O  295  70
C=C=NCC(C)(C)C(C)O>>C#CNCC(C)(C)C(C)O  373  71
C=C=NCC(C)(C)C(C)O>>C.C=C=NCC(C)(C)C=O  381  56
C=C=NCC(C)(C)C(C)O>>C=C=NCC(C)C.CC=O  395  68
C=C=NCC(C)(C)C(C)O>>[C-]#[N+]CC(C)(C)C(C)OC  403  8
CS[C@]1(C)N[C@@]1(C)N>>CSC(C)(N)C(C)=N  128  -66
CS[C@]1(C)N[C@@]1(C)N>>CSC1(C)N=C1C.N  236  84
C[C@H]1C[C@@H](O)OC(Cl)=C1F>>C[C@@H](CC=O)[C@@H](F)C(=O)Cl  148  -44
C[C@H]1C[C@@H](O)OC(Cl)=C1F>>C/C=C(\F)C(=O)Cl.C=CO  181  82
C[C@H]1C[C@@H](O)OC(Cl)=C1F>>CC(CC=O)/C(F)=C(\O)Cl  204  20
C[C@H]1C[C@@H](O)OC(Cl)=C1F>>CC(/C=C/O)/C(F)=C(\O)Cl  254  77
C[C@H]1C[C@@H](O)OC(Cl)=C1F>>C[C@@H](/C=C/O)[C@@H](F)C(=O)Cl  261  -6
C[C@H]1C[C@@H](O)OC(Cl)=C1F>>CC(C)/C(F)=C(/Cl)OC=O  371  8